Computed reactions and their energies (gas phase, electronic energies; relative to separate molecules; products apart, ions in contact; from a machine-learned potential)

C[Br+:1][CH2:2]O>>C[Br:1].[OH+]=[CH2:2]
broken Br1-C2
energy change 7 ± 1 kJ/mol

C([Br+:2][CH3:1])[OH:3]>>C([Br:2])[OH+:3][CH3:1]
broken C1-Br2; formed C1-O3
energy change 8 ± 1 kJ/mol

[CH3:1][Br+:2][CH2:3][OH:4]>>[CH2:1]([Br:2])[CH2:3][OH2+:4]
broken C1-H5, Br2-C3; formed C1-C3, H5-O4
energy change -44 ± 1 kJ/mol

O[CH2:3][Br+:2][CH3:1]>>[CH4:1].[OH+]=[CH:3][Br:2]
broken C1-Br2, C3-H4; formed C1-H4
energy change 34 ± 1 kJ/mol

CC[BH-:1]1[O:2][OH+:3]1.C[SiH:4](O)[CH2:5]O>>CC[BH:1][OH:3].C[SiH:4](O)[O:2][CH2:5]O
broken B1-O2, O2-O3, Si4-C5; formed O2-Si4, O2-C5
energy change -471 ± 3 kJ/mol

C[C:4]1=C([CH2:3][N:2]=[CH2:1])C1Cl>>C[C@@H:4]1C(=[CH2:3])[C@@H]1Cl.[CH:1]#[N:2]
broken C1-H5, N2-C3; formed C4-H5
energy change -6 ± 2 kJ/mol

C[C:4]1=C([CH2:3][N:2]=[CH2:1])C1Cl>>C[C@H:4]1C(=[CH2:3])[C@@H]1Cl.[CH:1]#[N:2]
broken C1-H5, N2-C3; formed C4-H5
energy change -6 ± 2 kJ/mol

CC1=[C:3](C[N:2]=[CH2:1])[CH:4]1Cl>>CC1=[C:4](Cl)[C:3]12C[N:2]2[CH3:1]
broken C4-H5; formed C1-H5, N2-C3
energy change 112 ± 2 kJ/mol

C=[N:1][CH2:2]C1=C(C)C1Cl>>C=[NH+:1][CH-:2]C1=C(C)C1Cl
broken C2-H3; formed N1-H3
energy change 73 ± 2 kJ/mol

C[C:4]1=[C:3]([CH2:2]N=[CH2:1])C1Cl>>C[C@@:4]12[C@@H](Cl)[C@@H:3]1[CH:2]=N[CH2:1]2
broken C2-H5; formed C1-C4, C3-H5
energy change -159 ± 2 kJ/mol

C=N[CH2:1][C:2]1=[C:3](C)C1Cl>>C=N[C@@H:1]1[C@H:2]2[C@H](Cl)[C@@:3]12C
broken C1-H4; formed C1-C3, C2-H4
energy change -6 ± 2 kJ/mol

O=[C:4]=C=[N:3][CH2:2]C#[CH:1]>>O=[C:4](C#[N:3])[CH:1]=C=[CH2:2]
broken C2-N3; formed C1-C4
energy change -220 ± 2 kJ/mol

C[C@H]1CNSS[C@@:2]1([O:1]C)[SH:3]>>CC1CNSS[C:2]1=[S:3].C[OH:1]
broken O1-C2, S3-H4; formed O1-H4
energy change 62 ± 3 kJ/mol

CO[C@:1]1([SH:2])[C@@H](C)CNS[S:3]1>>CO[C:1](C(C)CNS[SH:3])=[S:2]
broken C1-S3, S2-H4; formed S3-H4
energy change -4 ± 3 kJ/mol

CO[C@@:1]1([SH:2])SSNC[C@@H:3]1C>>CO[C:1](SSNC[CH2:3]C)=[S:2]
broken C1-C3, S2-H4; formed C3-H4
energy change -6 ± 3 kJ/mol

CCS[C:1]1(N)C=C[CH2:2]1>>CCS/[C:1](N)=C\C=[CH2:2]
broken C1-C2
energy change -62 ± 2 kJ/mol

CC[S:1][C:2]1([NH2:3])C=CC1>>C1=C[C:2](=[NH:3])C1.CC[SH:1]
broken S1-C2, N3-H4; formed S1-H4
energy change 67 ± 2 kJ/mol

CCS[C:1]1([NH2:2])CC=[CH:3]1>>CCS[C:1](CC=[CH2:3])=[NH:2]
broken C1-C3, N2-H4; formed C3-H4
energy change -73 ± 2 kJ/mol